Computed reactions, easiest found (electronic energies, gas phase)

From CC1=NC1(O)C=S

| product | barrier (kcal/mol) | reaction energy (kcal/mol) |
|---|---|---|
| CC(=N)C(O)=C=S | 37 ± 2 | -13 ± 1 |
| Cc1nc(O)cs1 | 38 ± 2 | -52 ± 1 |
| C=C=N/C(O)=C\S | 39 ± 1 | -1 ± 1 |
| CC(O)(C#N)C=S | 44 ± 2 | -24 ± 1 |
| C=C=N/C(O)=C/S | 49 ± 1 | -4 ± 1 |